Partners for CN(C)CF: lowest calculated barriers found (gas phase, electronic energies; reactants and products apart; closed-shell steps only)

| partner | products | barrier (eV) | reaction energy (eV) |
|---|---|---|---|
| methylborane | BCN(C)CF.C | 1.59 ± 0.02 | 0.14 ± 0.02 |
| ozone | CN(CF)COOO | 0.59 ± 0.10 | -2.12 ± 0.06 |
| silane | CN(C)C.F[SiH3] | 1.15 ± 0.02 | -1.86 ± 0.02 |
| isoprene | C=C(C)C(CC)N(C)CF | 4.08 ± 0.03 | -0.71 ± 0.03 |
| cyclopentadiene | CN(C)[C@H](F)[C@H]1C=CCC1 | 2.41 ± 0.09 | -0.95 ± 0.03 |
| hydrogen cyanide | CN(C)C.N#CF | 2.69 ± 0.02 | 0.99 ± 0.02 |
| hydrogen bromide | CN(C)C(F)Br.[H][H] | 2.11 ± 0.02 | 0.76 ± 0.02 |
| methanethiol | CN(C)[C]F.CS.[H][H] | 3.22 ± 0.02 | 2.36 ± 0.02 |
| 1-methoxybutadiene | C/C=C\C(CN(C)CF)OC | 2.42 ± 0.09 | -0.70 ± 0.03 |
| water | CN(C)CO.F | 0.89 ± 0.02 | 0.14 ± 0.02 |
| 2-methoxybutadiene | C=C(OC)C(CC)N(C)CF | 3.87 ± 0.03 | -0.93 ± 0.03 |